Isomers by computed energy, kcal/mol (electronic energies, gas phase; best shapes found; machine-learned potential)

isomer,energy
CCSCc1ccncc1,0.0
C1=CC2(CC=N1)CCSC2,14.7 ± 0.7
C1=NC2C=C(C1)CSCC2,37.2 ± 0.7
CCSCC1=C=CN=CC1,74.9 ± 0.7

isomer,energy
N/C=C(\F)C(=C=O)CS,0.0
N[C]C(F)C(=C=O)CS,28.4 ± 0.6
N[C@H]1[C@]2(CS)C(=O)[C@]12F,31.1 ± 0.6
NC/C(F)=C1/C(=O)C1S,31.7 ± 0.6
N/C=C(\F)C(C#[O+])C[S-],38.2 ± 2.1

isomer,energy
CSCCOC(C)=O,0.0
CSCC(O)C(C)=O,10.0 ± 0.6
CC(=O)CSCCO,12.2 ± 0.6
C=C(O)CSCCO,23.2 ± 0.6

isomer,energy
CCCSCc1cccs1,0.0
C[C@@H]1CSC[C@@]12CC=CS2,0.0
C[C@@H]1CSC[C@@H]2C=C[C@@H]1S2,67.1 ± 0.7

isomer,energy
CO/C=C1\CSCC1=O,0.0
C#CCSCC(=O)OC,19.5 ± 0.6
COC1(O)C=C=CSC1,44.4 ± 0.6
COC1CSC=C=CO1,46.0 ± 0.6

isomer,energy
CP(C)C1=CC1c1ccncc1,0.0
CP(C)#C/C=C\c1ccncc1,17.3 ± 0.9
CP(C)#C/C=C/c1ccncc1,18.5 ± 0.9

isomer,energy
C=C1CCC(=O)C1,0.0
C=C(C=C=O)CC,17.2 ± 0.3
CCC1=CC(=O)C1,17.4 ± 0.3
CC1(C=C=O)CC1,26.7 ± 0.3
CC[C@@]12C[C@@H]1C2=O,40.8 ± 0.3
C=C(C#CO)CC,48.6 ± 0.3

isomer,energy
C=CC=C=NSC(N)=O,0.0
C=CC=C=NOC(N)=S,40.1 ± 0.6
C=CC=C=NOC(=N)S,52.0 ± 0.6

isomer,energy
OCSCc1ccco1,0.0
C1=COC2(C1)CSCO2,1.4 ± 0.6
C1=C[C@@H]2OCSC[C@H]2O1,17.2 ± 0.6
C1=C[C@@H]2CSCO[C@@H]1O2,60.4 ± 0.6

isomer,energy
CC1=C(Cl)C(C)CN=C1,0.0
CC1=CNCC(C)=C1Cl,2.2 ± 0.6
C=C(C)/C(Cl)=C(/C)C=N,15.2 ± 0.6
CC1=C(Cl)C2(C)CN2C1,18.4 ± 0.6
CC1=C(Cl)C(C)C=[NH+][CH-]1,22.2 ± 0.6